Calculated reactions (electronic energies, gas phase; relative to separate molecules; from a machine-learned potential, ±0.9 kcal/mol)

# C=C1OCC1F.CB/C(C)=C/P

| product | barrier (kcal/mol) |
|---|---|
| CB(/C(C)=C/P)[C@@]1(C)OC[C@@H]1F | 7.6 |
| CB[C@@](C)(C=P)C[C@H]1OC[C@H]1F | 31.2 |